Easiest reactions found, calculated (electronic energies, gas phase; products apart; machine-learned potential, ±0.7 kcal/mol)

From C[C@H](F)[C@@]1(C)NOCC[SiH2]1

| product | barrier (kcal/mol) | reaction energy (kcal/mol) | kind |
|---|---|---|---|
| C/C=C(/C)NOCC[SiH2]F | 36.6 | -28.7 |  |
| C=CC1(C)NOCC[SiH2]1.F | 54.5 | 17.1 | loss of hydrogen fluoride |
| C=C[SiH2][C@](C)(NO)[C@H](C)F | 73.2 | 12.4 |  |
| CN[C@]1([C@H](C)F)OCC[SiH2]1 | 79.3 | -23.3 |  |